Computed reactions and their energies (electronic energies, gas phase; relative to separate molecules; products apart, ions in contact; closed-shell steps only; from a machine-learned potential)

**C=NC(C)=C=C(F)ON**

| product | reaction energy (kcal/mol) |
|---|---|
| CC1=NC/C1=C(/F)ON | -15.4 ± 0.6 |
| C=NC(C)C#CF.N=O | +44.8 ± 0.6 |

**CC(C)(C)C(C)(C)C[OH2+]**

| product | reaction energy (kcal/mol) |
|---|---|
| CC[C+](C)C(C)(C)C.O | -4.6 ± 0.4 |

**C=C(C)O[SiH3].FC1(F)COC1**

| product | reaction energy (kcal/mol) |
|---|---|
| C=C(C)O[SiH2]OCC(C)(F)F | -74.0 ± 0.8 |
| C/C(=C\CC(F)(F)CO)O[SiH3] | -37.7 ± 0.8 |
| C=C(C)O[SiH2]F.FC1COC1 | -47.7 ± 0.8 |
| CC(CF)(O[SiH3])C1(F)COC1 | -14.3 ± 0.8 |

**C#COC(O)O**

| product | reaction energy (kcal/mol) |
|---|---|
| C=C=O.O=CO | -33.4 ± 0.2 |
| C#CO.O=CO | +0.2 ± 0.2 |
| C#COC=O.O | +5.3 ± 0.2 |